Loss of isocyanic acid, calculated barrier and reaction energy (electronic energies, gas phase; products apart; closed-shell steps only; machine-learned potential, ±0.6 kcal/mol)

(barrier, reaction energy; kcal/mol)
- C/C(=C1\N[C@@H]1O)[C@H]1OC1=N → C=C(C)C(=N)C=O.N=C=O: 39, -51
- NC(=O)C1COC1=O → N=C=O.O=C=CCO: 56, +34
- C#CC(C)C(N)=O → C=C=CC.N=C=O: 58, +16
- NC(=O)C1COC1=O → N=C=O.OC1=CCO1: 58, +50
- C=NC(Cl)(CC)C(N)=O → CC/C(Cl)=N/C.N=C=O: 59, +9
- CC/C(=C/Cl)CC(N)=O → C=C(CC)CCl.N=C=O: 61, +18
- NC(=O)C1COC1=O → N=C=O.O=C1CCO1: 87, +17
- NC(=O)[C@@H]1CC=C=C[C@H]1F → FC1C=C=CCC1.N=C=O: 87, +17
- C#CC(C)C(N)=O → C#CCC.N=C=O: 88, +16